Loss of methane, calculated barrier and reaction energy (gas phase, no zero-point energy; products apart; closed-shell steps only; from a machine-learned potential)

barrier, reaction energy in kcal/mol
CCC(F)C(C)(C)N → C.CCC(F)C(C)=N: 86 ± 2, +15 ± 1
COB(C)C(C)=N → C.COB1CC1=N: 89 ± 1, +58 ± 1
CC/C(NO)=C(\N)CF → C.C=C(NO)C(=N)CF: 72 ± 1, +16 ± 1
CS/C(C)=C(\N)OCN → C.CC(=S)C(=N)OCN: 61 ± 1, +7 ± 1
CC(=S)/C(S)=C(\Cl)C(C)(C)F → C.CC(=S)C(=S)/C(Cl)=C(\C)F: 67 ± 1, +19 ± 1
CC/C(C)=C(/N)CCl → C.C=C(C)/C(N)=C/Cl: 77 ± 2, +15 ± 1